Easiest computed reactions found for C/C=C/CF, by partner (gas phase, electronic energies; relative to separate molecules; closed-shell steps only; ±2 kJ/mol)

barrier and reaction energy in kJ/mol
dimethylborane → CCC(CF)B(C)C   10   -130
1-methoxybutadiene → CO[C@@H]1C=CC[C@H](CF)[C@H]1C   97   -164
pyrrole → C[C@@H]1[C@@H](CF)[C@@H]2C=C[C@H]1N2   121   -25
formic acid → CC(CCF)OC=O   136   -75
hydrazine → CC(CCF)NN   200   -87
methanol → COC(C)CCF   206   -78
phenol → CC(CCF)Oc1ccccc1   206   -65
silane → CC([SiH3])CCF   220   -116